Calculated reactions, lowest barriers found (electronic energies, gas phase; products apart; closed-shell steps only; ±3 kJ/mol)

**O=c1cc(CF)[nH]c(=O)[nH]1**
* O=c1cc(CF)nc(O)[nH]1, Ea = 194 kJ/mol   energy change 46 kJ/mol
* O=c1cc(CF)[nH]c(O)n1, Ea = 206 kJ/mol   energy change 73 kJ/mol
* N=C(C=C=O)CF.N=C=O, Ea = 273 kJ/mol   energy change 240 kJ/mol
* O=C1C=C(CF)N=C([O-])[NH2+]1, Ea = 361 kJ/mol   energy change 179 kJ/mol
* O=C1NC(O)=C/C(=C/F)N1, Ea = 462 kJ/mol   energy change 98 kJ/mol
**O=c1cc(F)[nH]c(=O)[nH]1**
* O=c1nc(O)cc(F)[nH]1, Ea = 183 kJ/mol   energy change 45 kJ/mol
* N=C(F)C=C=O.N=C=O, Ea = 244 kJ/mol   energy change 203 kJ/mol
* F.O=C1C=C=NC(=O)N1, Ea = 331 kJ/mol   energy change 287 kJ/mol
* O=C1C=C(F)N=C([O-])[NH2+]1, Ea = 336 kJ/mol   energy change 159 kJ/mol
* O=C1CC(F)=NC(=O)N1, Ea = 364 kJ/mol   energy change 33 kJ/mol
**O=c1cc(CCO)[nH]c(=O)[nH]1**
* N=C(C=C=O)CCO.N=C=O, Ea = 294 kJ/mol   energy change 260 kJ/mol
* O=C1C=C(CCO)N=C([O-])[NH2+]1, Ea = 365 kJ/mol   energy change 186 kJ/mol
* O=C1CC(CCO)=[NH+]C([O-])=N1, Ea = 374 kJ/mol   energy change 176 kJ/mol
* C=O.Cc1cc(=O)[nH]c(=O)[nH]1, Ea = 406 kJ/mol   energy change 84 kJ/mol
**O=c1cc[nH]c(=O)[nH]1**
* O=c1nc(O)cc[nH]1, Ea = 185 kJ/mol   energy change 47 kJ/mol
* O=c1ccnc(O)[nH]1, Ea = 190 kJ/mol   energy change 44 kJ/mol
* O=c1cc[nH]c(O)n1, Ea = 207 kJ/mol   energy change 75 kJ/mol
* N=C=O.N=CC=C=O, Ea = 279 kJ/mol   energy change 245 kJ/mol
* O=C1CC=NC(=O)N1, Ea = 354 kJ/mol   energy change 71 kJ/mol